Easiest reactions found, calculated (electronic energies, gas phase; reactants and products apart; closed-shell steps only; from a machine-learned potential)

C=C(C)S/N=C(\F)NC

| product | barrier (eV) | reaction energy (eV) | kind |
|---|---|---|---|
| C=C(C)SN=C=NC.F | 2.17 ± 0.03 | +0.90 ± 0.03 | loss of hydrogen fluoride |
| C=C(C)SN/C(F)=N/C | 2.19 ± 0.03 | +0.19 ± 0.03 | [1,3] hydrogen shift |
| C/N=C(/F)N1SC1(C)C | 2.79 ± 0.03 | +0.55 ± 0.03 |  |
| C=C1CC(F)(NC)NS1 | 3.15 ± 0.03 | -0.18 ± 0.03 |  |

C=CCON.C[C@H]1[C@H](Cl)N1S

| product | barrier (eV) | reaction energy (eV) | kind |
|---|---|---|---|
| C[C@@H](CON)SN1[C@@H](C)[C@@H]1Cl | 1.56 ± 0.04 | -1.20 ± 0.03 | addition |
| C[C@H]1[C@H](Cl)N1SCCCON | 2.18 ± 0.03 | -1.19 ± 0.03 | addition |

C=C(F)C(=C)C1CO1

| product | barrier (eV) | reaction energy (eV) | kind |
|---|---|---|---|
| C=C(F)C(=C)CC=O | 2.35 ± 0.09 | -0.97 ± 0.02 |  |
| C=C(F)C1=CCOC1 | 2.52 ± 0.09 | -0.88 ± 0.02 | [1,3] shift of a group |
| C=C(F)C(=C)C(C)=O | 2.79 ± 0.09 | -1.19 ± 0.02 |  |
| C=C(F)/C(C)=C/C=O | 2.81 ± 0.09 | -1.10 ± 0.02 |  |
| C#CC(=C)C1CO1.F | 3.40 ± 0.02 | +1.20 ± 0.02 | loss of hydrogen fluoride |

CC(C)=CN=N.O=C1SS1

| product | barrier (eV) | reaction energy (eV) | kind |
|---|---|---|---|
| CC1(C)OC(=S)SC1N=N | 0.82 ± 0.03 | -1.32 ± 0.03 |  |

C[C@@H]1[C@@H](C)OO[C@H]1N

| product | barrier (eV) | reaction energy (eV) | kind |
|---|---|---|---|
| C[C@@H](C=O)[C@@H](C)ON | 1.91 ± 0.09 | -0.42 ± 0.02 |  |
| C[C@@H](C=N)[C@@H](C)OO | 2.46 ± 0.02 | +0.70 ± 0.03 |  |

C/C(C=N)=C1/CCCCN1

| product | barrier (eV) | reaction energy (eV) | kind |
|---|---|---|---|
| CC(C=N)C1=NCCCC1 | 2.68 ± 0.03 | +0.04 ± 0.03 | [1,3] hydrogen shift |
| C=CCCC(=N)C(C)C=N | 3.10 ± 0.03 | +0.84 ± 0.03 |  |
| C=N/C(CCC)=C(\C)C=N | 4.88 ± 0.03 | +0.89 ± 0.03 |  |